Lowest calculated barriers found (gas phase, electronic energies; products apart; from a machine-learned potential, ±0.6 kcal/mol)

reaction, barrier, reaction energy (kcal/mol)
CCCCC(Br)CC >> Br.C/C=C/CCCC  51.5  21.9